Easiest reactions found, calculated (gas phase, electronic energies; products apart; closed-shell steps only; machine-learned potential)

# C=C(O)P(N)C(F)CS
- C[C@@]1(O)SC[C@H](F)P1N: barrier 1.32 ± 0.03 eV; ΔE = -0.89 ± 0.03 eV
- C/C(O)=P/N.F/C=C\S: barrier 2.13 ± 0.03 eV; ΔE = +0.78 ± 0.03 eV
- CC(=O)P(N)C(F)CS: barrier 2.57 ± 0.03 eV; ΔE = -0.48 ± 0.03 eV  ([1,3] hydrogen shift)
- C=C(O)P(F)C(N)CS: barrier 2.63 ± 0.03 eV; ΔE = -0.47 ± 0.03 eV
- C[C@@]1(O)NP1[C@H](F)CS: barrier 2.67 ± 0.03 eV; ΔE = +0.39 ± 0.03 eV
- NP1[C@@H](O)CSC[C@@H]1F: barrier 2.80 ± 0.09 eV; ΔE = -0.62 ± 0.03 eV

# NC1CSSC=N1
- C=S.N/C=N/C=S: barrier 1.50 ± 0.02 eV; ΔE = +1.25 ± 0.02 eV  (retro-[4+2] cycloaddition)
- SSCC1N=CN1: barrier 2.54 ± 0.02 eV; ΔE = +0.90 ± 0.02 eV
- N=CCSSC=N: barrier 2.55 ± 0.02 eV; ΔE = +0.39 ± 0.02 eV
- NC(C=S)NC=S: barrier 2.74 ± 0.02 eV; ΔE = +0.42 ± 0.02 eV
- N/C(CS)=N/C=S: barrier 3.30 ± 0.10 eV; ΔE = -0.07 ± 0.02 eV

# CN(O)C1(CC=O)CO1
- C=NC1(CC=O)CO1.O: barrier 2.70 ± 0.03 eV; ΔE = -0.99 ± 0.03 eV  (loss of water)
- C/N=C(/CC=O)OCO: barrier 2.86 ± 0.03 eV; ΔE = -2.12 ± 0.03 eV
- CN(O)C1(/C=C/O)CO1: barrier 3.01 ± 0.03 eV; ΔE = +0.34 ± 0.03 eV  ([1,3] hydrogen shift)

# CC([SiH3])=C=C1C=C(C)C1
- C=C(C)C=C=C=C(C)[SiH3]: barrier 1.57 ± 0.03 eV; ΔE = -0.14 ± 0.03 eV  (ring opening)
- CC([SiH3])=C=C1C[C@@H]2C[C@H]12: barrier 3.07 ± 0.09 eV; ΔE = +0.43 ± 0.03 eV
- C=C(C)CC#CC(C)=[SiH2]: barrier 3.17 ± 0.09 eV; ΔE = +0.53 ± 0.03 eV
- C=C([SiH3])C#CCC(=C)C: barrier 3.26 ± 0.09 eV; ΔE = -0.18 ± 0.03 eV

# C=C(F)/C(N)=C(/C)CS
- CC(=C/S)/C(N)=C(\C)F: barrier 1.72 ± 0.03 eV; ΔE = -0.16 ± 0.03 eV  ([1,5] hydrogen shift)
- CC1CSCC(F)=C1N: barrier 1.85 ± 0.03 eV; ΔE = -0.76 ± 0.03 eV
- CC1(CS)CC(F)=C1N: barrier 1.90 ± 0.03 eV; ΔE = +0.22 ± 0.03 eV  (ring closure (ring of 4))
- C/C(F)=C(\N)C1(C)CS1: barrier 2.11 ± 0.03 eV; ΔE = -0.13 ± 0.03 eV
- C=C(C)/C(N)=C(\F)CS: barrier 2.27 ± 0.04 eV; ΔE = +0.14 ± 0.03 eV  ([1,5] shift of a group)

# C[C@@H]1CC[C@](N)(F)OC1=O
- CC(CCC(=O)F)C(N)=O: barrier 1.73 ± 0.03 eV; ΔE = -0.24 ± 0.03 eV
- CC1CCC(=N)OC1=O.F: barrier 1.91 ± 0.03 eV; ΔE = +0.61 ± 0.03 eV  (loss of hydrogen fluoride)
- CC(CCC(=N)F)C(=O)O: barrier 2.13 ± 0.03 eV; ΔE = +0.24 ± 0.03 eV
- CC(C/C=C(/N)F)C(=O)O: barrier 2.53 ± 0.03 eV; ΔE = +0.69 ± 0.03 eV
- C[C@@H]1CC[C@@]2(F)N[C@]1(O)O2: barrier 2.96 ± 0.03 eV; ΔE = +1.02 ± 0.03 eV
- CC(=C=O)CCC(N)(O)F: barrier 3.03 ± 0.03 eV; ΔE = +1.31 ± 0.03 eV
- CCC(C)C(=O)OC(=N)F: barrier 4.80 ± 0.03 eV; ΔE = +0.73 ± 0.03 eV

# C[SiH2]C#COC1=C(C)CC1=O
- C=C1CC(O)=C1OC#C[SiH2]C: barrier 3.77 ± 0.04 eV; ΔE = +0.55 ± 0.03 eV  ([1,5] hydrogen shift)
- C[SiH2]C#COC1=C(C)C=C1O: barrier 4.09 ± 0.03 eV; ΔE = +2.11 ± 0.03 eV  ([1,3] hydrogen shift)

# OC/N=C/C1CCS1
- C=C/C=N/CO.C=S: barrier 2.19 ± 0.09 eV; ΔE = +1.20 ± 0.02 eV  (retro-[2+2] cycloaddition)
- OCN/C=C\CC=S: barrier 2.28 ± 0.09 eV; ΔE = +0.05 ± 0.02 eV
- OCN/C=C1/CCS1: barrier 3.11 ± 0.02 eV; ΔE = -0.03 ± 0.02 eV  ([1,3] hydrogen shift)